Calculated reaction energies (gas phase, electronic energies; reactants and products apart; closed-shell steps only; ±3 kJ/mol)

reactant: N/C=C/C(O)(S)CCF
product: N/C=C/C(=O)CCF.S
reaction energy: 10 kJ/mol

reactant: N/C=C/C(O)(S)CCF
product: N/C=C/C(=S)CCF.O
reaction energy: 13 kJ/mol

reactant: N/C=C/C(O)(S)CCF
product: N/C=C/C(S)=C\CF.O
reaction energy: 51 kJ/mol

reactant: N/C=C/C(O)(S)CCF
product: C=CF.NC/C=C(/O)S
reaction energy: 127 kJ/mol

reactant: N/C=C/C(O)(S)CCF
product: CCF.N/C=C/C(O)=S
reaction energy: -3 kJ/mol

reactant: C=C1CC/C(=C/CC)SN1O
product: CCC1C/C(=N\O)CCC1=S
reaction energy: -124 kJ/mol

reactant: CC#C/C(N)=N\N
product: CC=C=C(N)N=N
reaction energy: 46 kJ/mol

reactant: CC#C/C(N)=N\N
product: C#CC.N=C=NN
reaction energy: 141 kJ/mol

reactant: C=NOCC=O.CC1=C(Cl)PC1
product: C=NOCC(O)P1CC(C)=C1Cl
reaction energy: -81 kJ/mol

reactant: C[C@@H]1CC=C2O[C@@H]1[C@H]2C=N
product: CC(/C=C\C=N)CC=C=O
reaction energy: -271 kJ/mol

reactant: C[C@@H]1CC=C2O[C@@H]1[C@H]2C=N
product: CC(C=O)CC=C=CC=N
reaction energy: -224 kJ/mol

reactant: C[C@@H]1CC=C2O[C@@H]1[C@H]2C=N
product: C[C@@H]1C[C@H]2[C@H]3O[C@@H]1[C@]32C=N
reaction energy: -215 kJ/mol

reactant: CC(C)C(N)(N)N
product: CC(C)C(=N)N.N
reaction energy: 22 kJ/mol

reactant: CC(C)C(N)(N)N
product: CCC.N=C(N)N
reaction energy: 21 kJ/mol

reactant: CC(C)C(N)(N)N
product: C=CC.N.N[C]N
reaction energy: 239 kJ/mol

reactant: CC(C)C(N)(N)N
product: CC(C)(N)C(N)N
reaction energy: 14 kJ/mol